Isomers by computed energy, kcal/mol (gas phase, electronic energies; best shapes found; ±0.4 kcal/mol)

O=C/C=C/C[SiH3] < O=C/C=C\C[SiH3] < O/C=C\C=C\[SiH3] < O[C@H]1C=C[C@H]1[SiH3] < OC/C=C\C=[SiH2]
0.0, 1.9, 7.8, 22.5, 31.4

C/C(=C\C(F)F)CO < CC(F)(/C=C/F)CO < CC1(CC(F)F)CO1
0.0, 3.5, 6.2

CC(=O)C[C@H]1OCC[C@H]1C < CC(=O)C/C=C(/C)CCO < C[C@H]1C=C[C@](C)(CCO)O1 < CC(=O)CCC1(C)CCO1
0.0, 6.5, 10.0, 14.7

C/C=C/SC < [CH2-]/[S+]=C/CC < CC[C]SC
0.0, 36.4, 44.1